Calculated relative energies of isomers, kcal/mol (electronic energies, gas phase; best shapes found; ±0.4 kcal/mol)

CC([SiH3])=C=O  0.0
O=C1CC1[SiH3]  24.7
CC(O)=C=[SiH2]  34.2
OC1=C([SiH3])C1  41.6